Computed barriers and reaction energies (gas phase, no zero-point energy; products apart; ±0.4 kcal/mol)

C=C=[N:1][CH2:2][SiH3:3] → C=[C-][N+:1](=[CH2:2])[SiH3:3] ([1,2] shift of a group): broken C2-Si3; formed N1-Si3; Ea = 45.9 kcal/mol, ΔE = 31.7 kcal/mol

C(=[CH2:1])=[N:2][CH2:3][SiH3:4] → C([CH3:1])#[N:2].[CH2:3]=[SiH2:4] (fragmentation): broken N2-C3, Si4-H5; formed C1-H5; Ea = 46.2 kcal/mol, ΔE = 7.1 kcal/mol

C=[C:1]=[N:2]C[SiH3:3] → C=[CH:1][N:2]1C[SiH2:3]1 (rearrangement): broken Si3-H4; formed C1-H4, N2-Si3; Ea = 53.9 kcal/mol, ΔE = -2.4 kcal/mol

C=[C:1]=N[CH2:2][SiH3] → C=[CH:1]/N=[CH:2]\[SiH3] ([1,3] hydrogen shift): broken C2-H3; formed C1-H3; Ea = 73.4 kcal/mol, ΔE = -3.4 kcal/mol

[SiH3][CH2:3]N=[C:2]=[CH2:1] → [SiH3][CH:3]1N=[C:2]1[CH3:1] (rearrangement): broken C3-H4; formed C1-H4, C2-C3; Ea = 85.5 kcal/mol, ΔE = 5.8 kcal/mol